Easiest reactions found, calculated (gas phase, electronic energies; products apart; closed-shell steps only)

From CC1(O)OC1=O

| product | barrier (kJ/mol) | reaction energy (kJ/mol) | kind |
|---|---|---|---|
| CC(=O)C(=O)O | 26 ± 1 | -124 ± 1 |  |
| CC(=O)O.[C-]#[O+] | 89 ± 1 | -124 ± 1 | retro-[2+1] cycloaddition |


From C=C1OCS1

| product | barrier (kJ/mol) | reaction energy (kJ/mol) | kind |
|---|---|---|---|
| C=[S+]C(=C)[O-] | 185 ± 2 | +69 ± 2 | ring opening |
| CC1=[S+][CH-]O1 | 339 ± 1 | +123 ± 2 | [1,4] hydrogen shift |


From CC(Cl)/N=C/C1=NNCN1

| product | barrier (kJ/mol) | reaction energy (kJ/mol) | kind |
|---|---|---|---|
| C=C/N=C/C1=NNCN1.Cl | 223 ± 4 | +80 ± 3 | loss of hydrogen chloride |
| CC(Cl)/N=C/[C-]1N=NC[NH2+]1 | 272 ± 3 | +138 ± 3 | hydrogen shift |
| C[C@H](Cl)/N=C/[C@@H]1[N-]NC=[NH+]1 | 281 ± 3 | +125 ± 3 | hydrogen shift |
| CC(Cl)/N=C/[C-]1NNC=[NH+]1 | 307 ± 3 | +178 ± 3 | hydrogen shift |
| C/C(Cl)=N/C=C1/NCNN1 | 322 ± 3 | +29 ± 3 | [1,5] hydrogen shift |
| CC(Cl)N/C=C1/N=NCN1 | 367 ± 3 | +20 ± 3 | [1,5] hydrogen shift |